Retro-[4+2] cycloaddition: 12 computed examples (electronic energies, gas phase; closed-shell steps only; machine-learned potential)

(barrier; kcal/mol)
CP1CCOC2=C1N2>>C/P=C1\NC1=O.C=C  19.5 ± 0.6
NC1=NCC(O)=C=C1Cl>>C=C(O)C#CCl.N#CN  52.9 ± 0.6
CCC1=C=CONS1>>C#CC(=S)CC.N=O  36.4 ± 0.7
CP1CCOC2=C1N2>>C/P=C1/NC1=O.C=C  20.0 ± 0.6
OSC1COC=NO1>>C=CSO.O=CN=O  61.2 ± 0.7
CCC1COC(=S)C(Br)=N1>>C=O.CC/C=N/C(Br)=C=S  68.4 ± 0.7
C=C[C@]12CN[C@](C)(C=N1)CN2>>C=CC1=NC=C(C)NC1.C=N  47.2 ± 0.8
C[C@]1([C@H](F)CCl)C=CCCC1>>C=C.C=C/C=C(\C)C(F)CCl  73.3 ± 0.8
NC1=C=CC(O)CC1>>C=C.NC#C/C=C/O  48.7 ± 0.6
CC(=O)C1CC(C)=C=CN1>>C#CC(=C)C.CC(=O)C=N  33.7 ± 0.7
COC1=CC(C)CCO1>>C/C=C/C(=O)OC.C=C  44.3 ± 0.4
CC1=NOCPC1>>C=C(C)N=O.C=P  53.7 ± 0.5